Computed reactions and their energies (electronic energies, gas phase; reactants and products apart; ±0.6 kcal/mol)

Reactions of CSC(=O)CCC(=O)O.NN

| product | reaction energy (kcal/mol) |
|---|---|
| CS.NNC(=O)CCC(=O)O | -7.3 |
| CSC(O)(CCC(=O)O)NN | -4.9 |
| CCC(=O)SC.NNC(=O)O | -9.8 |

Reactions of CSC(=O)CCC#N.P

| product | reaction energy (kcal/mol) |
|---|---|
| CSC(=O)CCC(=N)P | -5.8 |
| CS.N#CCCC(=O)P | +9.3 |
| CSP.N#CCCC=O | +2.2 |
| CSC(CCC#N)OP | -5.7 |

Reactions of C[C@@H](F)[C@H]1N(C)[C@]1(C)P

| product | reaction energy (kcal/mol) |
|---|---|
| C[C-](P)/[N+](C)=C\C(C)F | +20.7 |
| CN[C@@H](C(C)=P)[C@@H](C)F | -8.4 |
| C[C-](P)/[N+](C)=C/C(C)F | +17.2 |
| C=C[C@H]1N(C)[C@]1(C)P.F | +16.0 |